Calculated reactions (electronic energies, gas phase; relative to separate molecules; closed-shell steps only; ±0.8 kcal/mol)

# CC1=C([C]N2OCOC2Br)C1
- C=O.CC1=C(C#N)C1.O=CBr: barrier 5 kcal/mol
- CC1C/C1=[C-]\[N+]1=C(Br)OCO1: barrier 54 kcal/mol
- C=C=C(C)[C]N1OCOC1Br: barrier 79 kcal/mol


# C=CC(C)(N=C)C1=[S+][B-]12CC2
- C#N.C/C=C(/C)C1=[S+][B-]12CC2: barrier 35 kcal/mol
- C#C.C=N/C(C)=C(/S)B1CC1: barrier 57 kcal/mol


# C=C(N)COP.NCCNC=O
- CC(N)(COP)O/C=N\CCN: barrier 36 kcal/mol


# COCC1=C=NCCOO1
- COCC(=O)C1=NCCO1: barrier 1 kcal/mol


# CC(C)C(=N)[BH2-][NH+]1SNCC1O
- BN1SNCC1O.CC(C)C=N: barrier 59 kcal/mol


# C#CC(C)/N=C(/C)C(N)=O
- C#C/C(C)=N\C(C)=C(\N)O: barrier 43 kcal/mol
- CC1=NC(C)(C(N)=O)C=C1: barrier 70 kcal/mol
- C#CC(C)/N=C/C.N=C=O: barrier 84 kcal/mol